Easiest reactions found, calculated (gas phase, no zero-point energy; reactants and products apart; from a machine-learned potential, ±2 kJ/mol)

C=CC(C)OC(N)=O

| product | reaction energy (kJ/mol) | barrier (kJ/mol) | kind |
|---|---|---|---|
| C/C=C/COC(N)=O | 2 | 171 | [3,3] sigmatropic shift |
| C=CC=C.NC(=O)O | 55 | 199 | loss of butadiene |
| C=CC(C)OC(=N)O | 85 | 217 | [1,3] hydrogen shift |
| C=CC(C)O.N=C=O | 97 | 233 | loss of isocyanic acid |
| C=C=CC.NC(=O)O | 109 | 251 |  |
| C[C@@H]1OC(=N)O[C@@H]1C | 29 | 283 |  |
| C[C@@H]1OC(=N)O[C@H]1C | 25 | 284 |  |


C/C=C(\O)OBN

| product | reaction energy (kJ/mol) | barrier (kJ/mol) | kind |
|---|---|---|---|
| CC/C(O)=[O+]\[BH-]=N | 153 | 176 | [1,5] hydrogen shift |
| CC=C=O.NBO | 47 | 196 |  |
| CCC(=O)OBN | -99 | 230 | [1,3] hydrogen shift |
| CC#CO.NBO | 168 | 392 |  |


C#CCB(S)CCCl

| product | reaction energy (kJ/mol) | barrier (kJ/mol) | kind |
|---|---|---|---|
| C=C=CB(S)CCCl | -18 | 92 | [1,3] shift of a group |
| C=C=C.S=BCCCl | 63 | 128 |  |
| C#CCB(S)C=C.Cl | 80 | 238 | loss of hydrogen chloride |


C=NOC1=CC1.ON1NC1=S

| product | reaction energy (kJ/mol) | barrier (kJ/mol) | kind |
|---|---|---|---|
| C=NOC1(SC2=NN2O)CC1 | -218 | 46 | addition |


CS/C=C1/CO1.N#CSC1CO1

| product | reaction energy (kJ/mol) | barrier (kJ/mol) | kind |
|---|---|---|---|
| CSC[C@@]1([C@@H](C=O)SC#N)CO1 | -244 | 154 |  |
| CS[C@@H](SC#N)[C@@]1([C@H]2CO2)CO1 | -147 | 210 |  |
| CS/C=C(/CO)C1(SC#N)CO1 | -207 | 299 |  |


C=CC(NC)C(C)=N

| product | reaction energy (kJ/mol) | barrier (kJ/mol) | kind |
|---|---|---|---|
| C/C=C/C(C)=N.C=N | 49 | 202 |  |
| CNC1CCN=C1C | -65 | 369 |  |


C=N[C@@H]1CC[C@@]1(C)CO

| product | reaction energy (kJ/mol) | barrier (kJ/mol) | kind |
|---|---|---|---|
| C=C(CO)CC/C=N\C | 4 | 186 |  |
| C/N=C/CC/C(C)=C\O | -60 | 207 |  |
| C=N[C@H](CC)[C@@H](C)C=O | -56 | 329 |  |


CSC1C=NN=C1N

| product | reaction energy (kJ/mol) | barrier (kJ/mol) | kind |
|---|---|---|---|
| CSC1C=C(N)N=N1 | 39 | 151 | [1,5] shift of a group |
| CSC1=C(N)N=NC1 | 30 | 153 | [1,5] hydrogen shift |
| C=S.Nc1cc[nH]n1 | 48 | 188 |  |
| C=S.Nc1ccn[nH]1 | 59 | 194 |  |
| CSC/C=N\N=C=N | 99 | 421 |  |